Easiest calculated reactions found for CC(C)C1CS1, by partner (electronic energies, gas phase; relative to the pair in contact; products in contact; closed-shell steps only)

| partner | products | barrier (kcal/mol) | reaction energy (kcal/mol) |
|---|---|---|---|
| bromide | C=CC(C)C.[S-]Br | 26.2 ± 0.6 | +20.2 ± 0.7 |
| acetaldehyde enolate | C=COCC([S-])C(C)C | 9.9 ± 0.6 | -11.2 ± 0.6 |
| methoxide | COCC([S-])C(C)C | 3.7 ± 0.6 | -27.2 ± 0.6 |
| fluoride | CC(C)C([S-])CF | 6.4 ± 0.5 | -14.2 ± 0.5 |
| methanethiolate | CSCC([S-])C(C)C | 5.0 ± 0.6 | -17.6 ± 0.6 |
| cyanomethanide | CC(C)C([S-])CCC#N | 5.9 ± 0.6 | -42.4 ± 0.6 |
| acetylium | C=C([SH+]C(C)=O)C(C)C | 56.7 ± 2.1 | -11.1 ± 0.6 |